Substituent effects on [R]C=CC(C)=O, calculated (electronic energies, gas phase; closed-shell steps only; lowest routes found)

R = tert-butyl: CC(=O)/C=C/C(C)(C)C → CC(C)(C)C1CC(=O)C1

barrier, eV
CO/C=C/C(C)=O → COC1CC(=O)C1: 3.54 ± 0.01
CC(=O)/C=C/B(O)O → O=C1CC(B(O)O)C1: 3.58 ± 0.02
CC(=O)/C=C/F → O=C1CC(F)C1: 3.61 ± 0.02
CC(=O)/C=C/C(F)(F)F → O=C1CC(C(F)(F)F)C1: 3.61 ± 0.03
CC(=O)/C=C/C(C)(C)C → CC(C)(C)C1CC(=O)C1: 3.62 ± 0.02